Isomers, calculated energies in kJ/mol (gas phase, electronic energies; best shapes found; ±3 kJ/mol)

| isomer | energy |
|---|---|
| C/N=C(\C)C(Cl)=C=O | 0 |
| CC(=C=O)/C(C)=N/Cl | 11 |
| CC(=C=C=O)N(C)Cl | 110 |

| isomer | energy |
|---|---|
| CC/N=C1/NCCCC1=O | 0 |
| C=NC1=NCCCC1OC | 100 |
| C=NC1=C(OC)CCCN1 | 116 |
| COC12CCCNC1=NC2 | 117 |

| isomer | energy |
|---|---|
| C=NOC1C=C(F)CC1=O | 0 |
| O/N=C/OC1=CC=C(F)C1 | 33 |
| O=NCOC1=CC=C(F)C1 | 103 |
| O=NCOC1=CC(F)C=C1 | 116 |
| O=NCOC1C=CC(F)=C1 | 131 |

| isomer | energy |
|---|---|
| C=N/C(=C\CN)N=C=C(C)S | 0 |
| C=N/C(=N\C#CC)C(S)CN | 6 |
| CC1=C=NC(C(S)CN)=NC1 | 9 |
| [CH]/N=C(\N=C=CC)C(S)CN | 115 |